Computed reactions and their energies (gas phase, electronic energies; relative to separate molecules; products apart, ions in contact; closed-shell steps only; machine-learned potential)

reactant: [O-]C1=C=[CH:1][NH+:2]=C1S
product: O=C(C#[CH:1])C(S)=[NH:2]
bonds: broken C1-N2
reaction energy: -121 ± 2 kJ/mol

reactant: C1=C[NH+]=C([SH:2])C=1[O-:1]
product: C1=CNC(=[S:2])C=1[OH:1]
bonds: broken S2-H3; formed O1-H3
reaction energy: -52 ± 9 kJ/mol

---

reactant: CO[CH:4]=[CH2:3].CSC([CH2:1]CO)=[O:2]
product: CO[CH:4]([O:2]/C(SC)=[CH:1]\CO)[CH3:3]
bonds: broken C1-H5; formed O2-C4, H5-C3
reaction energy: 12 ± 3 kJ/mol

reactant: CO[CH:3]=[CH2:2].CSC(=O)CC[OH:1]
product: CO[CH:3]([O:1]CCC(=O)SC)[CH3:2]
bonds: broken O1-H4; formed O1-C3, H4-C2
reaction energy: -78 ± 3 kJ/mol

reactant: CO[CH:3]=[CH2:2].CSC(=O)CC[OH:1]
product: CO[CH2:3][CH2:2][O:1]CCC(=O)SC
bonds: broken O1-H4; formed O1-C2, H4-C3
reaction energy: -32 ± 3 kJ/mol

reactant: CO[CH:3]=[CH2:2].CSC(=O)C[CH2:1]O
product: CO[C@@H:3]([C@@H:1](O)CC(=O)SC)[CH3:2]
bonds: broken C1-H4; formed C1-C3, H4-C2
reaction energy: -106 ± 3 kJ/mol

reactant: CSC(=O)C[CH2:1]O.C[O:3]C=[CH2:2]
product: CSC(=O)C[CH:1](O)[CH2:2][CH-][OH+:3]C
bonds: broken C1-H4; formed C1-C2, H4-O3
reaction energy: 206 ± 3 kJ/mol

---

reactant: CO[C:1]1=C[NH:2][C@H:3](C)[CH2:4][C@H]1N
product: CO[C@H:1](C=[NH:2])[C@H](N)/[CH:4]=[CH:3]\C
bonds: broken N2-C3, C4-H5; formed C1-H5
reaction energy: 75 ± 3 kJ/mol

reactant: C[C@@H]1C[C@@H:3](N)[C:2]([O:1]C)=CN1
product: CC1C[C:3](N)=[C:2]=CN1.C[OH:1]
bonds: broken O1-C2, C3-H4; formed O1-H4
reaction energy: 198 ± 3 kJ/mol

reactant: C[C@@H]1C[C@@H](N)[C:3]([O:2][CH3:1])=CN1
product: C[C@@H]1C[C@@H](N)[CH:3]=CN1.[CH2:1]=[O:2]
bonds: broken C1-H4, O2-C3; formed C3-H4
reaction energy: 47 ± 3 kJ/mol

---

reactant: CC(N)N[CH:3]=[CH2:2].SN1C[NH:1]CO1
product: C[C@H](N)N[C@H:3]([N:1]1CON(S)C1)[CH3:2]
bonds: broken N1-H4; formed N1-C3, H4-C2
reaction energy: -69 ± 4 kJ/mol

reactant: CC(N)N[CH:3]=[CH2:2].SN1C[NH:1]CO1
product: CC(N)N[CH2:3][CH2:2][N:1]1CON(S)C1
bonds: broken N1-H4; formed N1-C2, H4-C3
reaction energy: -45 ± 4 kJ/mol

---

reactant: O=[C:1]1[C@:2]2(Cl)O[C@H](F)[C@@:3]1(S)[O:4]2
product: O=[C:1]=[C:3](S)C(F)O[C:2](Cl)=[O:4]
bonds: broken C1-C2, C3-O4
reaction energy: -126 ± 3 kJ/mol

reactant: F[C@H]1O[C@@]2(Cl)[C:2](=[O:1])[C@:3]1([SH:4])[O:5]2
product: F[C@H]1O[C@@]2(Cl)[C@@:2]([OH:1])([C:3]1=[S:4])[O:5]2
bonds: broken C3-O5, S4-H6; formed O1-H6, C2-O5
reaction energy: -15 ± 3 kJ/mol

reactant: O=[C:1]1[C@:2]2(Cl)O[C@H](F)[C@@:3]1(S)[O:4]2
product: O=[C:1]=[C:2](Cl)OC(F)[C:3](S)=[O:4]
bonds: broken C1-C3, C2-O4
reaction energy: -2 ± 3 kJ/mol

reactant: O=C1[C@:1]2(Cl)[O:2][C@H:3](F)[C@@:4]1([SH:5])[O:6]2
product: O=C([C:1](Cl)=[O:2])[C:4]([CH:3](F)[SH:5])=[O:6]
bonds: broken C1-O6, O2-C3, C4-S5; formed C3-S5
reaction energy: -96 ± 3 kJ/mol

reactant: O=C1[C@]2(Cl)O[C@H:1](F)[C@@:2]1(S)[O:3]2
product: O=C1C(Cl)([OH:3])O[C:1](F)=[C:2]1S
bonds: broken C1-H4, C2-O3; formed O3-H4
reaction energy: -132 ± 3 kJ/mol

reactant: O=C1[C@]2(Cl)O[C@H](F)[C@@:1]1([SH:2])[O:3]2
product: O=C1[C@@](Cl)([OH:3])O[C@H](F)[C:1]1=[S:2]
bonds: broken C1-O3, S2-H4; formed O3-H4
reaction energy: -98 ± 3 kJ/mol

---

reactant: C[S+](C)[CH2-:2].O=C(Cc1ccccc1)[OH:1]
product: C[S+](C)[CH3:2].O=C(Cc1ccccc1)[O-:1]
bonds: broken O1-H3; formed H3-C2
reaction energy: -104 ± 4 kJ/mol

---

reactant: CC[SiH2]C[CH:1](O)C(C[N:3]=[O:4])=[S:2]
product: CC[SiH2]C/[C:1](O)=C1\C[NH:3][O:4][S:2]1
bonds: broken C1-H5; formed S2-O4, N3-H5
reaction energy: -28 ± 3 kJ/mol

reactant: CC[SiH2:1]CC(O)C(=S)[CH2:2][N:3]=O
product: CC[Si@H:1](C[C@H](O)C(=S)[CH3:2])[N:3]=O
bonds: broken Si1-H4, C2-N3; formed Si1-N3, C2-H4
reaction energy: -49 ± 9 kJ/mol

reactant: CC[SiH2]CC(O)C(=S)[CH2:1][N:2]=O
product: CC[SiH2]CC(O)C(=S)/[CH:1]=[NH+:2]\[O-]
bonds: broken C1-H3; formed N2-H3
reaction energy: -46 ± 3 kJ/mol

reactant: CC[SiH2]CC(O)C(=[S:1])[CH2:2]N=O
product: CC[SiH2]CC(O)/C([SH:1])=[CH:2]\N=O
bonds: broken C2-H3; formed S1-H3
reaction energy: -16 ± 3 kJ/mol

reactant: CC[SiH2]CC(O)C(=S)[CH2:1]N=[O:2]
product: CC[SiH2]CC(O)C(=S)/[CH:1]=N/[OH:2]
bonds: broken C1-H3; formed O2-H3
reaction energy: -86 ± 3 kJ/mol

reactant: CC[SiH2][CH2:1][CH:2](C(=S)CN=O)[OH:3]
product: CC[SiH2]/[CH:1]=[CH:2]/C(=S)CN=O.[OH2:3]
bonds: broken C1-H4, C2-O3; formed O3-H4
reaction energy: 47 ± 3 kJ/mol

---

reactant: CC[C:1](=O)[S:2]C.C[NH:3]C
product: CC[C:1](=O)[N:3](C)C.C[SH:2]
bonds: broken C1-S2, N3-H4; formed C1-N3, S2-H4
reaction energy: -26 ± 3 kJ/mol

reactant: CCC(=O)[S:1][CH3:2].C[NH:3]C
product: CCC(=O)[S-:1].C[NH+:3](C)[CH3:2]
bonds: broken S1-C2; formed C2-N3
reaction energy: -17 ± 3 kJ/mol

reactant: CS[C:2](=O)[CH2:1]C.C[NH:3]C
product: CS[C:2](=O)[N:3](C)C.C[CH3:1]
bonds: broken C1-C2, N3-H4; formed C1-H4, C2-N3
reaction energy: -47 ± 3 kJ/mol

reactant: CC[C:1](=O)[S:2]C.C[NH:3][CH3:4]
product: CC[C:1](=O)[NH:3]C.C[S:2][CH3:4]
bonds: broken C1-S2, N3-C4; formed C1-N3, S2-C4
reaction energy: -52 ± 3 kJ/mol

reactant: CN[CH3:3].CS[C:2](=O)[CH2:1]C
product: CN[CH2:3][C:2](=O)SC.C[CH3:1]
bonds: broken C1-C2, C3-H4; formed C1-H4, C2-C3
reaction energy: -6 ± 3 kJ/mol

---

reactant: C[C:1]1([CH3:2])[O:3][N:4]1CO
product: C[C:1](=[O:3])[N:4](CO)[CH3:2]
bonds: broken C1-C2, O3-N4; formed C2-N4
reaction energy: -251 ± 2 kJ/mol

reactant: CC1(C)O[N:1]1[CH2:2][OH:3]
product: CC1(C)O[NH:1]1.[CH2:2]=[O:3]
bonds: broken N1-C2, O3-H4; formed N1-H4
reaction energy: 71 ± 2 kJ/mol

reactant: CC1(C)[O:1][N:2]1[CH2:3]O
product: CC(C)([OH:1])/[N:2]=[CH:3]/O
bonds: broken O1-N2, C3-H4; formed O1-H4
reaction energy: -232 ± 2 kJ/mol

reactant: C[C:2]1([CH3:1])N(CO)[O:3]1
product: C[C:2](N(CO)[OH:3])=[CH2:1]
bonds: broken C1-H4, C2-O3; formed O3-H4
reaction energy: -21 ± 2 kJ/mol

---

reactant: CC(C=[CH2:4])=[CH2:3].CS[C:1](CBr)=[O:2]
product: CS[C:1]1(CBr)[O:2][CH2:4]C=C(C)[CH2:3]1
bonds: formed C1-C3, O2-C4
reaction energy: -52 ± 3 kJ/mol

reactant: C=C(C)[CH:3]=[CH2:4].CSC([CH2:1]Br)=[O:2]
product: C=C(C)[CH2:3][CH2:4][O:2]/C(SC)=[CH:1]\Br
bonds: broken C1-H5; formed O2-C4, H5-C3
reaction energy: 30 ± 3 kJ/mol

reactant: C=C[C:4](C)=[CH2:3].CSC([CH2:1]Br)=[O:2]
product: C=C[CH:4](C)[CH2:3][O:2]/C(SC)=[CH:1]/Br
bonds: broken C1-H5; formed O2-C3, H5-C4
reaction energy: 44 ± 3 kJ/mol

reactant: C=[CH:4]C(C)=[CH2:3].CS[C:1](CBr)=[O:2]
product: C=[C:4]=C(C)[CH2:3][C:1](CBr)(SC)[OH:2]
bonds: broken C4-H5; formed C1-C3, O2-H5
reaction energy: 34 ± 3 kJ/mol

---

reactant: CN(C)[C:1]#C/[C:2](=C\F)[CH2:3][OH:4]
product: CN(C)[CH:1]=C=[C:2]=CF.[CH2:3]=[O:4]
bonds: broken C2-C3, O4-H5; formed C1-H5
reaction energy: 113 ± 3 kJ/mol

reactant: CN(C)C#C/[C:1](C[OH:3])=[CH:2]\F
product: CN(C)C#C[C:1]1([CH2:2]F)C[O:3]1
bonds: broken O3-H4; formed C1-O3, C2-H4
reaction energy: 57 ± 3 kJ/mol

reactant: CN(C)C#C/[C:1](=C\F)[CH2:2][OH:3]
product: CN(C)C#C/[CH:1]=C\F.[CH2:2]=[O:3]
bonds: broken C1-C2, O3-H4; formed C1-H4
reaction energy: 84 ± 3 kJ/mol

---

reactant: CO[C:1](CC(=O)SC)=[O:2].[FH:3]
product: CO[C:1](CC(=O)SC)([OH:2])[F:3]
bonds: broken F3-H4; formed C1-F3, O2-H4
reaction energy: 2 ± 3 kJ/mol

reactant: COC(=O)C[C:1](SC)=[O:2].[FH:3]
product: COC(=O)C[C:1](SC)([OH:2])[F:3]
bonds: broken F3-H4; formed C1-F3, O2-H4
reaction energy: -7 ± 3 kJ/mol

reactant: CSC(=O)C[C:1](=O)[O:2]C.[FH:3]
product: CSC(=O)C[C:1](=O)[F:3].C[OH:2]
bonds: broken C1-O2, F3-H4; formed C1-F3, O2-H4
reaction energy: 48 ± 3 kJ/mol

reactant: COC(=O)C[C:1](=O)[S:2]C.[FH:3]
product: COC(=O)C[C:1](=O)[F:3].C[SH:2]
bonds: broken C1-S2, F3-H4; formed C1-F3, S2-H4
reaction energy: 22 ± 3 kJ/mol